Loss of chloromethane: 7 computed examples (gas phase, electronic energies; products apart; closed-shell steps only; from a machine-learned potential)

barrier, reaction energy in eV
CC(N)(O)CCl>>CC(N)=O.CCl  3.22 ± 0.02  0.02 ± 0.02
CCC(N)(O)CCl>>CCC(N)=O.CCl  3.23 ± 0.02  0.02 ± 0.02
COC1(Cl)NCCO1>>CCl.O=C1NCCO1  2.08 ± 0.02  -0.64 ± 0.02
NC(O)CCl>>CCl.N=CO  3.79 ± 0.02  0.57 ± 0.02
C=CCC(N)(O)CCl>>C=CCC(=N)O.CCl  3.71 ± 0.03  0.53 ± 0.02
Cc1ccc(CC(N)(O)CCl)cc1>>CCl.Cc1ccc(CC(N)=O)cc1  3.22 ± 0.04  0.02 ± 0.04
NC(O)CCl>>CCl.NC=O  3.27 ± 0.02  0.11 ± 0.02